Isomers by computed energy, kcal/mol (gas phase, no zero-point energy; best shapes found; from a machine-learned potential, ±0.6 kcal/mol)

C[C@@]1(N)SCC[C@@H]1N  0.0
CC(=N)C(N)CCS  13.9
C=C(N)C(N)CCS  17.4
C[C@@]1(N)N[C@H]1CCS  29.2
C=C([NH3+])[C-](N)CCS  71.4
[CH-]=C([NH3+])C(N)CCS  82.6

---

N[C@@H](O)[C@@H](Cl)C(=O)F  0.0
N[C@H]1O[C@](O)(F)[C@@H]1Cl  12.2
O[C@@H]1N[C@@](O)(F)[C@@H]1Cl  14.8

---

N=C(Br)NC(=O)C=S  0.0
O=C1CSNC(Br)=N1  0.6
N=C(Br)/N=C(/O)C=S  12.0
[O-]C1=NC(Br)=N[SH+]C1  29.5

---

C/C=C\O[SiH2]CC  0.0
CC[C@@H]1O[Si@@H]1CC  13.8
CC[SiH2]C(=O)CC  17.4
C/C=C(\O)[SiH2]CC  22.4
C/C=C(/O)[SiH2]CC  24.0
CC[SiH2]C1(O)CC1  34.8
CC/[SiH]=C(\O)CC  47.1
CC[C-](CC)[O+]=[SiH2]  49.2

---

O=C(F)/C=C\C=C\F  0.0
O=C=C/C=C/C(F)F  13.6
O=C/C=C\C=C(F)F  15.6
O=C1C=CC1C(F)F  16.3
OC#C/C=C/C(F)F  43.8
OC1=CC1C=C(F)F  60.2

---

P=C(CCl)C1=NCC1  0.0
ClCC1=[PH]2N3CCC132  14.1
ClCC1P=[N+]2CC[C-]12  27.4